Reactions found by calculation (gas phase, electronic energies; products apart; closed-shell steps only; from a machine-learned potential, ±0.8 kcal/mol)

CCC(C)(C)/C(C)=[C:1](/[CH3:2])[Br:3] → CCC(C)(C)C(C)=[C:1]=[CH2:2].[BrH:3] (loss of hydrogen bromide): broken C1–Br3, C2–H4; formed Br3–H4; activation energy 57 kcal/mol; reaction energy +25 kcal/mol

---

CO[C:4]([CH2:1][C:2]#[N+:3]C(C)(C)C)=[O:5] → CO[C:4]12[CH+:1][C:2]1([NH:3]C(C)(C)C)[O:5]2 (rearrangement): broken C1–H6; formed C2–C4, C2–O5, N3–H6; activation energy 110 kcal/mol; reaction energy +29 kcal/mol